Isomers, calculated energies in kcal/mol (gas phase, electronic energies; best shapes found)

CN(C=O)C(=N)F < CN1CON=C1F < C[N+]1=CO[N-]C1F < CC/N=C(/F)N=O < CN1CC1(F)N=O
0.0, 55.8 ± 0.5, 70.4 ± 0.5, 72.3 ± 2.1, 89.8 ± 0.5

---

S=CCCc1ccccc1 < S/C=C\Cc1ccccc1 < C1=C[C@H]2CC=CS[C@@H]2C=C1 < S=C[C@H]1C[C@]12C=CC=CC2
0.0, 0.8 ± 0.7, 15.1 ± 0.7, 36.5 ± 0.7